Dissociation, calculated reaction energy and barrier (electronic energies, gas phase; products in contact; ±3 kJ/mol)

reaction energy, barrier in kJ/mol
C=C=C(CO)NOCl → C=C=C(CO)[NH+]=O.[Cl-]: -33, 7
CCOCCC(Br)NO → CCOCC/C=[NH+]/O.[Br-]: +20, 71
FCC1(Br)CCN1 → FCC1=[NH+]CC1.[Br-]: +49, 87
CNC(O)(Cl)COCBr → C/[NH+]=C(\O)COCBr.[Cl-]: +8, 69
CCN[C@H](C[C@H](N)Cl)C(C)=N → CCNC(CC=[NH2+])C(C)=N.[Cl-]: +35, 93